Lowest calculated barriers found (electronic energies, gas phase; products apart; from a machine-learned potential, ±0.7 kcal/mol)

Reactions of C=C(C)CON(C)PBC
  C=C(C)CO[PH](BC)=NC   barrier 39.1 kcal/mol; ΔE = -36.2 kcal/mol
  C=C(C)CO.CB/P=N\C   barrier 41.6 kcal/mol; ΔE = -2.7 kcal/mol
  C=C(C)CO[NH+](C)/P=[BH-]/C   barrier 45.0 kcal/mol; ΔE = 6.2 kcal/mol
  C=C(C)CO.C=NPBC   barrier 60.3 kcal/mol; ΔE = -18.3 kcal/mol